Loss of hydrogen fluoride: 6 computed examples (gas phase, no zero-point energy; products apart; closed-shell steps only; ±2 kJ/mol)

reaction energy, barrier in kJ/mol
CN1OC1(N)F → CN1OC1=N.F: 80, 211
CC[C@@H](C)[C@](C)(F)[SiH3] → CCC(C)C(C)=[SiH2].F: 123, 286
C=C=CCC(C)(C)F → C=C=CCC(=C)C.F: 77, 246
C=CCC(C)CF → C=CCC(=C)C.F: 46, 263
C[C@@H]1O[C@H](SF)[C@@H]1F → C[C@@H]1OC(=S)[C@@H]1F.F: -65, 220
NC1(/N=N\SF)COC1 → C1OCC12N=NSN2.F: -41, 72